Loss of acetaldehyde: 6 computed examples (gas phase, electronic energies; products apart; closed-shell steps only; ±0.03 eV)

(barrier, reaction energy; eV)
- C/N=C/OCNC(C)O → C/N=C/OCN.CC=O: 1.87, 0.57
- COCNSC(C)O → CC=O.COCNS: 2.26, 0.66
- C[C@H](O)CC1=C(F)[C@@H](S)CP1 → C=C1PC[C@H](S)[C@@H]1F.CC=O: 2.37, 0.83
- CC/N=C(/C(=O)Cl)C(C)O → CC=O.CCN=C=C(O)Cl: 2.60, 2.05
- CC(O)C1(F)CC1 → CC=O.FC1CC1: 3.93, 0.78
- C=C([C@H](C)O)[C@@](C)(S)OC → C=CC(C)(S)OC.CC=O: 3.95, 0.60